Computed activation energies (gas phase, electronic energies; ±2 kJ/mol)

Reactions of CC(=N)C(C)=C1CC1

| product | barrier (kJ/mol) |
|---|---|
| C=C1CNC(C)=C1C | 160 |
| CC1=C(C)C2(CC2)N1 | 201 |
| C.CC(C#N)=C1CC1 | 430 |